Lowest calculated barriers found (gas phase, electronic energies; reactants and products apart; closed-shell steps only; from a machine-learned potential)

Start: OC1=C2C(S)=COC12
* O=C/C(S)=C1C=C\1O, barrier 34 ± 2 kJ/mol; energy change -98 ± 2 kJ/mol
* O[C]c1[cH-][o+]cc1S, barrier 41 ± 2 kJ/mol; energy change -94 ± 2 kJ/mol
* O=C1C2=C(S)COC12, barrier 169 ± 2 kJ/mol; energy change -28 ± 2 kJ/mol
Start: CC(=O)C(=N)Cl.CC1C=C(Cl)C1
* CC(=O)[C@](N)(Cl)[C@@H]1C(Cl)=C[C@H]1C, barrier 137 ± 4 kJ/mol; energy change -98 ± 4 kJ/mol
* CC(=O)[C@](N)(Cl)[C@@]1(Cl)C=C(C)C1, barrier 139 ± 4 kJ/mol; energy change -92 ± 4 kJ/mol
Start: C=CCCF.N/C(O)=C(\N)Cl
* C[C@H](CCF)[C@](N)(Cl)C(N)=O, barrier 110 ± 3 kJ/mol; energy change -194 ± 3 kJ/mol
* C[C@H](CCF)[C@@](N)(Cl)C(=N)O, barrier 128 ± 3 kJ/mol; energy change -136 ± 3 kJ/mol
* CC(CCF)N/C(O)=C(\N)Cl, barrier 241 ± 3 kJ/mol; energy change -84 ± 3 kJ/mol
Start: OCCC(CO)Oc1ccccc1
* C=O.CC(CO)Oc1ccccc1, barrier 381 ± 2 kJ/mol; energy change +72 ± 2 kJ/mol
* C=O.OCCCOc1ccccc1, barrier 453 ± 2 kJ/mol; energy change +83 ± 2 kJ/mol
Start: CC(C)(P)CN
* CC1(C)CP1.N, barrier 287 ± 2 kJ/mol; energy change +37 ± 2 kJ/mol
* C.CC(=P)CN, barrier 370 ± 9 kJ/mol; energy change +73 ± 2 kJ/mol
* C=N.CC(C)P, barrier 435 ± 2 kJ/mol; energy change +96 ± 2 kJ/mol
Start: CC#COCN.[C-]#[N+]C(=O)N=S
* CC#COCNC#[N+]/C(O)=N\[S-], barrier 143 ± 9 kJ/mol; energy change -7 ± 9 kJ/mol
* [C-]#[N+]C(=O)N1SC(C)=COC1N, barrier 258 ± 9 kJ/mol; energy change -370 ± 9 kJ/mol
Start: ON1C=NC1
* C=N/C=N/O, barrier 71 ± 1 kJ/mol; energy change -71 ± 1 kJ/mol
* C#N.C=NO, barrier 193 ± 9 kJ/mol; energy change -50 ± 1 kJ/mol
* C1NC2ON12, barrier 299 ± 2 kJ/mol; energy change +30 ± 2 kJ/mol
Start: C=CCC([SiH3])CO
* C=CCC=C.O[SiH3], barrier 162 ± 2 kJ/mol; energy change -41 ± 2 kJ/mol
* C[C@H]1C[C@H]([SiH3])CO1, barrier 225 ± 2 kJ/mol; energy change -55 ± 2 kJ/mol
* C[C@H]1C[C@@H]([SiH3])CO1, barrier 238 ± 2 kJ/mol; energy change -56 ± 2 kJ/mol
* C=CCC(=C)[SiH3].O, barrier 284 ± 2 kJ/mol; energy change +42 ± 2 kJ/mol
* [SiH3]C1CCCOC1, barrier 287 ± 2 kJ/mol; energy change -56 ± 2 kJ/mol
* C=CCC[SiH3].C=O, barrier 377 ± 2 kJ/mol; energy change +76 ± 2 kJ/mol
Start: CNC/N=C(/C)C(=O)ON
* CC1=NCN(C)C1=O.NO, barrier 111 ± 3 kJ/mol; energy change -42 ± 3 kJ/mol
* CN/C=N\C(C)=C(/O)ON, barrier 223 ± 3 kJ/mol; energy change +53 ± 3 kJ/mol
* C/C=N/CN(C)C(=O)ON, barrier 274 ± 3 kJ/mol; energy change -52 ± 3 kJ/mol
Start: C=CCCCCO
* C=CC.C=CCO, barrier 245 ± 1 kJ/mol; energy change +97 ± 1 kJ/mol
* C1CCCOCC1, barrier 264 ± 1 kJ/mol; energy change -39 ± 1 kJ/mol
* C=CCCC=C.O, barrier 301 ± 1 kJ/mol; energy change +47 ± 1 kJ/mol
* C[C@H]1CCC[C@H]1O, barrier 374 ± 2 kJ/mol; energy change -84 ± 1 kJ/mol
* OCC1CCCC1, barrier 379 ± 2 kJ/mol; energy change -69 ± 1 kJ/mol
* C=CCCC.C=O, barrier 390 ± 1 kJ/mol; energy change +74 ± 1 kJ/mol
* C[C@H]1CC[C@H]1CO, barrier 406 ± 1 kJ/mol; energy change +8 ± 1 kJ/mol
Start: CC(CO)CC#N
* CC1COC(=N)C1, barrier 270 ± 2 kJ/mol; energy change -13 ± 2 kJ/mol
* C=C(C)CC#N.O, barrier 309 ± 2 kJ/mol; energy change +50 ± 2 kJ/mol
* C/C=C/O.C=C=N, barrier 314 ± 2 kJ/mol; energy change +203 ± 2 kJ/mol
* C=C=N.C=CCO, barrier 314 ± 2 kJ/mol; energy change +226 ± 2 kJ/mol
* C/C=C\O.C=C=N, barrier 315 ± 2 kJ/mol; energy change +202 ± 2 kJ/mol
* CC(C=C=N)CO, barrier 395 ± 2 kJ/mol; energy change +115 ± 2 kJ/mol
* OCC1C[C]NC1, barrier 401 ± 2 kJ/mol; energy change +174 ± 2 kJ/mol
* C=O.CCCC#N, barrier 405 ± 2 kJ/mol; energy change +86 ± 2 kJ/mol
* [C-]#[N+]C(C)(C)CO, barrier 417 ± 2 kJ/mol; energy change +81 ± 2 kJ/mol
* CC(O)CCC#N, barrier 424 ± 2 kJ/mol; energy change -6 ± 2 kJ/mol
Start: OCCCC1CCC1
* C=CCC1CCC1.O, barrier 300 ± 1 kJ/mol; energy change +47 ± 1 kJ/mol
* C=O.CCC1CCC1, barrier 384 ± 9 kJ/mol; energy change +75 ± 1 kJ/mol
* C1CCCOCCC1, barrier 393 ± 1 kJ/mol; energy change -36 ± 1 kJ/mol